Calculated reactions (gas phase, no zero-point energy; machine-learned potential)

reactant: CCC(S)(CC)SC
product: CCC(=S)CC.CS
barrier: 161 ± 2 kJ/mol

reactant: CCC(S)(CC)SC
product: C/C=C(\S)CC.CS
barrier: 267 ± 9 kJ/mol

reactant: CCC(S)(CC)SC
product: C=S.CCC(S)CC
barrier: 282 ± 9 kJ/mol

reactant: CCC(S)(CC)SC
product: C/C=C(/CC)SC.S
barrier: 286 ± 2 kJ/mol

reactant: CCC(S)(CC)SC
product: CC.CCC(=S)SC
barrier: 319 ± 2 kJ/mol

reactant: CCC(S)(CC)SC
product: CCC(C)(CS)SC
barrier: 354 ± 2 kJ/mol


reactant: CC[C@H]1COOO[Si@@H]1OBr
product: CC[C@@H](C=O)[Si@H](OO)OBr
barrier: 131 ± 9 kJ/mol